Computed reactions, easiest found (gas phase, no zero-point energy; relative to the pair in contact; products in contact; from a machine-learned potential)

reaction, reaction energy, barrier (kcal/mol)
COCCCBr.[BH4-] -> B.CCCOC.[Br-] | -16.8 ± 0.7 | 14.6 ± 0.6
COCCCBr.[BH4-] -> BOCCCBr.[CH3-].[H][H] | +36.8 ± 0.5 | 99.9 ± 2.1
OCCBr.[CH2-]C#N -> N#CCCCO.[Br-] | -56.9 ± 0.5 | 13.8 ± 0.6
OCCBr.[CH2-]C#N -> C=CO.CC#N.[Br-] | -29.5 ± 0.6 | 25.1 ± 0.5
OCCBr.[CH2-]C#N -> C=C([NH-])OCCBr | +17.6 ± 0.5 | 39.4 ± 0.5
CC#CC(C)Br.CC(=O)[O-] -> CC#CC(C)OC(C)=O.[Br-] | -15.8 ± 0.8 | 14.8 ± 0.8
CC#CC(C)Br.CC(=O)[O-] -> CC=C=C(C)OC(C)=O.[Br-] | -14.5 ± 0.7 | 19.6 ± 0.8